Computed barriers and reaction energies (gas phase, electronic energies; products apart; machine-learned potential, ±0.6 kcal/mol)

SCC[C:4]#C[O:3][CH2:2][CH3:1]>>SCC[CH:4]=C=[O:3].[CH2:1]=[CH2:2]
broken C1–H5, C2–O3; formed C4–H5
ΔE = -10 kcal/mol   Ea = 35 kcal/mol

CCO[C:1]#C[CH2:2][CH2:3][SH:4]>>CCO[CH:1]=C=[CH2:2].[CH2:3]=[S:4]
broken C2–C3, S4–H5; formed C1–H5
ΔE = 22 kcal/mol   Ea = 46 kcal/mol

C[CH2:1][O:2]C#[C:3]CCS>>C[CH2:1][C:3](=C=[O:2])CCS
broken C1–O2; formed C1–C3
ΔE = -36 kcal/mol   Ea = 62 kcal/mol

SCCC#C[O:3][CH2:2][CH3:1]>>SCCC#C[OH:3].[CH2:1]=[CH2:2]
broken C1–H4, C2–O3; formed O3–H4
ΔE = 19 kcal/mol   Ea = 63 kcal/mol

OC(=NC=[CH2:1])[OH:2]>>OC(/N=C\[CH3:1])=[O:2]
broken O2–H3; formed C1–H3
ΔE = -13 kcal/mol   Ea = 22 kcal/mol

C=C[N:1]=C(O)[OH:2]>>C=C[NH:1]C(O)=[O:2]
broken O2–H3; formed N1–H3
ΔE = -20 kcal/mol   Ea = 32 kcal/mol

O[C:2](O)=NC=[CH2:1]>>O[C:2]1(O)N=C[CH2:1]1
formed C1–C2
ΔE = 18 kcal/mol   Ea = 50 kcal/mol